Isomers, calculated energies in kcal/mol (gas phase, electronic energies; best shapes found; ±0.6 kcal/mol)

| isomer | energy |
|---|---|
| CBOC(C)CCO | 0.0 |
| C[BH2-]/[O+]=C\CCCO | 46.2 |
| [CH]O[BH-](C)[OH+]CCC | 71.9 |

| isomer | energy |
|---|---|
| S=C=NOC1CN=CN1 | 0.0 |
| S=C1NOC2CN1C=N2 | 7.4 |
| [S-]C1=NOC2CN=C[NH+]12 | 14.0 |

| isomer | energy |
|---|---|
| COC[C@@H]1NCC[C@H]1Cl | 0.0 |
| CO/C=C/C(Cl)CCN | 8.2 |
| COC/C=N\CCCCl | 15.8 |
| COCC1[NH2+]CC[C-]1Cl | 63.3 |

| isomer | energy |
|---|---|
| C/C=C(\C#CS)C=O | 0.0 |
| CC(=C=C=CS)C=O | 5.6 |
| C/C(C#CC=S)=C\O | 5.8 |
| CC1=C(C#CS)C1O | 37.2 |
| C/C(C#C[C]S)=C/O | 40.3 |
| CC1=CC1=C=C(O)S | 45.1 |